Computed reactions, easiest found (electronic energies, gas phase; products apart; from a machine-learned potential)

reaction, barrier, reaction energy (kJ/mol)
CC1(O[SiH3])CN1O>>C=NC(C)(O)O[SiH3]  174 ± 2  -208 ± 2
CC1(O[SiH3])CN1O>>CC(/C=N/O)O[SiH3]  235 ± 9  -75 ± 2
CC1(O[SiH3])CN1O>>CC(C)(N=O)O[SiH3]  246 ± 9  -45 ± 2
CC1(O[SiH3])CN1O>>C=C(CNO)O[SiH3]  253 ± 2  -27 ± 2
CC1(O[SiH3])CN1O>>CC(O)([SiH3])CN=O  262 ± 2  104 ± 2
CC1(O[SiH3])CN1O>>CC1(O[SiH3])C=N1.O  279 ± 2  -50 ± 2
CC1(O[SiH3])CN1O>>C=C1CN1O.O[SiH3]  328 ± 2  130 ± 2